Calculated relative energies of isomers, kcal/mol (gas phase, no zero-point energy; best shapes found)

C=COCOC=O  0.0
OCC1=COCO1  12.5 ± 0.3
C1O[C@H]2OC[C@H]2O1  12.6 ± 0.3

O=C(Cl)C#CC1CC1  0.0
O=C=C=C(Cl)C1CC1  3.2 ± 0.6
O=C(Cl)/C=C1/[C@@H]2C[C@H]12  3.9 ± 0.6
O=C1C(Cl)=C1C1CC1  13.6 ± 0.6
ClC1=C=C=CCCO1  34.6 ± 0.6
OC(Cl)=C=C=C1CC1  35.0 ± 0.6

C=C=C(NC)C(C)=N  0.0
C#C/C(NC)=C(/C)N  3.8 ± 0.6
C=C=C(NC)C(=C)N  4.3 ± 0.6

C[C@H](C#N)[Si@H](Br)OCN  0.0
C[C@H](C#N)[Si@H](CBr)ON  63.8 ± 0.6
C[C@H](C#N)[Si@H](Br)CON  70.2 ± 0.6

C=N/C(=N/O)N(C)N  0.0
CN(N)C1=NCN1O  7.7 ± 0.6
C/N=C(/[N-]O)[N+](C)=N  28.7 ± 0.6
C=[N+](N)/C(=N\C)[N-]O  40.0 ± 0.6

CN=C=C(O)CC1CO1  0.0
C=C=C(CC=O)N(C)O  13.2 ± 0.6
CC(=O)CC#CN(C)O  14.4 ± 0.6
CN(O)C#C/C=C/CO  29.6 ± 0.6
C=C=C(OC=C)N(C)O  32.6 ± 0.6
CN(O)C#CCC1CO1  42.6 ± 0.6